Easiest reactions found, calculated (gas phase, electronic energies; reactants and products apart; machine-learned potential, ±0.9 kcal/mol)

Reactant: COC(=O)COC(F)(F)F.CS
Product: COC(O)(COC(F)(F)F)SC
Reaction energy: +2 kcal/mol
Barrier: 41 kcal/mol

Reactant: COC(=O)COC(F)(F)F.CS
Product: CO.CSC(=O)COC(F)(F)F
Reaction energy: +5 kcal/mol
Barrier: 42 kcal/mol

Reactant: COC(=O)COC(F)(F)F.CS
Product: COC(=O)SC.COC(F)(F)F
Reaction energy: -6 kcal/mol
Barrier: 80 kcal/mol

Reactant: COC(=O)COC(F)(F)F.CS
Product: COC(O)(CS)COC(F)(F)F
Reaction energy: -4 kcal/mol
Barrier: 82 kcal/mol